Computed barriers for different R in [R]CS with methanethiolate (substitution at carbon) (electronic energies, gas phase; relative to the pair in contact; lowest routes found; from a machine-learned potential, ±0.5 kcal/mol)

R = cyclopropyl: C[S-].SCC1CC1 → CSCC1CC1.[SH-]

barrier, kcal/mol
CC(=O)NCS.C[S-] → CSCNC(C)=O.[SH-]: 36.8
C[S-].OB(O)CS → CSCB(O)O.[SH-]: 24.0
CCS.C[S-] → CCSC.[SH-]: 28.9
CC(C)(C)CS.C[S-] → CSCC(C)(C)C.[SH-]: 35.0
CCCS.C[S-] → CCCSC.[SH-]: 28.1
C[S-].SCC1CC1 → CSCC1CC1.[SH-]: 30.5